Calculated start, saddle point and product (electronic energies, gas phase; from a machine-learned potential, ±3 kJ/mol)

C=C1CC1(N)CSN → C=C1C=C1CSN.N (loss of ammonia)

Reactant (Å):
C 0.1 -2.0 1.7
C -0.4 -0.9 1.3
C -0.8 0.5 1.5
C -0.9 -0.1 0.1
N -2.2 -0.5 -0.3
C 0.0 0.4 -1.0
S 1.8 0.5 -0.4
N 2.4 1.5 -1.7
H 0.4 -2.1 2.8
H 0.3 -2.8 1.1
H -0.1 1.3 1.7
H -1.8 0.7 2.0
H -2.2 -1.3 -0.9
H -2.6 0.3 -0.9
H -0.3 1.3 -1.3
H -0.0 -0.3 -1.8
H 2.7 2.4 -1.3
H 3.1 1.0 -2.2

Transition state (Å), 267 kJ/mol above it:
C 0.3 -1.9 1.7
C -0.3 -0.8 1.4
C -0.9 0.5 1.6
C -0.8 -0.0 0.2
N -2.2 -0.3 -0.1
C 0.1 0.4 -1.0
S 1.8 0.4 -0.5
N 2.4 1.4 -1.8
H 0.6 -2.1 2.7
H 0.5 -2.7 0.9
H -0.3 1.3 2.0
H -2.3 0.1 1.0
H -2.5 -1.2 -0.4
H -2.6 0.4 -0.7
H -0.2 1.3 -1.4
H -0.0 -0.4 -1.8
H 2.8 2.3 -1.4
H 3.1 0.9 -2.3

Product (Å), at +106 kJ/mol:
C -0.3 -1.6 2.2
C -0.1 -0.3 1.8
C -0.2 1.1 2.0
C 0.2 0.7 0.8
N -2.3 -0.8 -0.7
C 0.6 1.1 -0.6
S 2.2 0.3 -0.9
N 2.3 0.6 -2.6
H -0.6 -1.8 3.2
H -0.0 -2.4 1.5
H -0.4 1.9 2.7
H -2.0 -1.1 0.2
H -2.7 -1.6 -1.2
H -3.1 -0.2 -0.5
H 0.6 2.1 -0.7
H -0.1 0.6 -1.2
H 3.1 1.2 -2.8
H 2.3 -0.2 -3.1

Bond lengths, start to saddle to product (Å; atoms in order): C3-H12 1.08, 1.62, 3.43; C4-N5 1.44, 1.51, 3.30; N5-H12 2.61, 1.19, 1.01


C=C1[C@@H](Br)C[C@@]1(C)CC → CCC1(C)CC=C1CBr ([1,3] shift of a group)

Reactant (Å):
C 0.5 2.2 -0.3
C -0.3 1.2 0.0
C -1.7 0.9 -0.2
Br -2.5 1.5 -1.8
C -1.4 -0.6 -0.0
C -0.0 -0.2 0.5
C -0.0 -0.3 2.1
C 1.2 -1.0 -0.0
C 1.3 -1.0 -1.5
H 0.1 3.1 -0.7
H 1.6 2.2 -0.1
H -2.4 1.3 0.6
H -1.4 -1.1 -1.0
H -2.1 -1.2 0.6
H -0.1 -1.3 2.4
H 0.9 0.2 2.5
H -0.9 0.2 2.5
H 2.1 -0.5 0.4
H 1.2 -2.0 0.4
H 2.2 -1.5 -1.8
H 0.5 -1.6 -2.0
H 1.3 -0.0 -2.0

Transition state (Å), 200 kJ/mol above it:
C 0.3 2.3 -0.1
C -0.4 1.1 0.2
C -1.7 0.8 0.0
Br -1.1 2.0 -2.6
C -1.5 -0.7 0.3
C 0.0 -0.3 0.6
C 0.3 -0.4 2.1
C 1.1 -1.0 -0.2
C 0.9 -1.0 -1.7
H -0.2 3.2 -0.3
H 1.4 2.3 -0.0
H -2.6 1.4 -0.2
H -1.6 -1.3 -0.6
H -2.1 -1.1 1.1
H 0.3 -1.4 2.4
H 1.2 0.1 2.4
H -0.5 0.1 2.7
H 2.1 -0.5 0.1
H 1.2 -2.0 0.2
H 1.8 -1.5 -2.1
H 0.1 -1.6 -2.0
H 0.8 -0.0 -2.1

Product (Å), at +18 kJ/mol:
C 0.2 2.3 -0.2
C -0.5 1.0 0.0
C -1.8 0.6 -0.1
Br 0.0 2.9 -2.1
C -1.5 -0.8 0.4
C -0.0 -0.3 0.6
C 0.4 -0.2 2.0
C 1.0 -1.0 -0.2
C 0.7 -1.1 -1.7
H -0.2 3.1 0.3
H 1.3 2.2 -0.0
H -2.7 1.0 -0.5
H -1.6 -1.6 -0.3
H -2.0 -1.0 1.4
H 0.6 -1.2 2.5
H 1.4 0.4 2.1
H -0.3 0.3 2.7
H 2.0 -0.5 -0.1
H 1.1 -2.0 0.2
H 1.5 -1.7 -2.3
H -0.2 -1.6 -1.9
H 0.7 -0.1 -2.2

Changing bonds at start, saddle and product (Å; atoms numbered as listed): C3-Br4 1.94, 2.93, 3.54; C1-Br4 3.49, 2.89, 1.96